Computed reactions and barriers (gas phase, electronic energies; products apart; closed-shell steps only; machine-learned potential)

C[C@@H:1]1[C@@H:2](CF)[C@@H:3]1COCCl → C/[C:1]([CH2:2]CF)=[CH:3]\COCCl (rearrangement): broken C1–H4, C2–C3; formed C2–H4; activation energy 3.09 ± 0.09 eV, ΔE -0.20 ± 0.03 eV

C[C@H:1]1[C@@H](COCCl)[C@@H:2]1[CH2:3]F → C[CH2:1]C(COCCl)/[CH:2]=[CH:3]/F (rearrangement): broken C1–C2, C3–H4; formed C1–H4; activation energy 3.35 ± 0.03 eV, ΔE -0.19 ± 0.03 eV

C[C@@H]1[C@@H:1]([CH2:2]F)[C@@H:3]1COCCl → CC(/[CH:1]=[CH:2]/F)[CH2:3]COCCl (rearrangement): broken C1–C3, C2–H4; formed C3–H4; activation energy 3.35 ± 0.09 eV, ΔE -0.18 ± 0.03 eV

C[C@H]1[C@@H](COCCl)[C@@H:1]1[CH2:2][F:3] → C[C@H]1[C@@H](COCCl)[C:1]1=[CH2:2].[FH:3] (loss of hydrogen fluoride): broken C1–H4, C2–F3; formed F3–H4; activation energy 3.38 ± 0.03 eV, ΔE 1.08 ± 0.03 eV

C[C@@H:1]1[C@@H](CF)[C@@H:2]1[CH2:3]OCCl → C[CH2:1]C(CF)/[CH:2]=[CH:3]\OCCl (rearrangement): broken C1–C2, C3–H4; formed C1–H4; activation energy 3.46 ± 0.09 eV, ΔE -0.22 ± 0.03 eV

C=C[C:1](C(C)C)([OH:2])[O:3]C → C=C[C:1](C(C)C)=[O:2].C[OH:3] (loss of methanol): broken C1–O3, O2–H4; formed O3–H4; activation energy 1.93 ± 0.02 eV, ΔE 0.34 ± 0.02 eV

CC(C)[C:2](O)(C=[CH2:1])[O:3][CH3:4] → CC(C)/[C:2](O)=C\[CH3:1].[O:3]=[CH2:4] (loss of formaldehyde): broken C2–O3, C4–H5; formed C1–H5; activation energy 2.18 ± 0.02 eV, ΔE 0.52 ± 0.02 eV

COC(C(C)C)([CH:2]=[CH2:1])[OH:3] → CO[C@]1(C(C)C)[C@H:2]([CH3:1])[O:3]1 (rearrangement): broken O3–H4; formed C1–H4, C2–O3; activation energy 2.92 ± 0.02 eV, ΔE 0.34 ± 0.02 eV

C=[CH:1][C:2](OC)(C(C)C)[OH:3] → C=[C:1]=[C:2](OC)C(C)C.[OH2:3] (loss of water): broken C1–H4, C2–O3; formed O3–H4; activation energy 3.03 ± 0.02 eV, ΔE 1.19 ± 0.02 eV

C=[CH:1][C:2](OC)(C(C)C)[OH:3] → C=[CH2:1].CO[C:2](C(C)C)=[O:3] (loss of ethylene): broken C1–C2, O3–H4; formed C1–H4; activation energy 3.29 ± 0.02 eV, ΔE -0.14 ± 0.02 eV

C=C[C:1](OC)([OH:2])[CH:3](C)C → C=C[C:1](OC)=[O:2].C[CH2:3]C (fragmentation): broken C1–C3, O2–H4; formed C3–H4; activation energy 3.51 ± 0.02 eV, ΔE -0.20 ± 0.02 eV